Computed reactions and their energies (electronic energies, gas phase; relative to separate molecules; products apart, ions in contact; closed-shell steps only)

Start: C[C@H](O)C1=CO[C@H]1C

| product | reaction energy (kJ/mol) |
|---|---|
| C/C=C(/C=O)C(C)O | -113 ± 1 |
| C[C-]1[O+]=C[C@@H]1[C@H](C)O | 186 ± 1 |
| C#CC(C)O.CC=O | 71 ± 1 |

---

Start: C[C@H]1CC(C)(C)[C@](C)(O)C1

| product | reaction energy (kJ/mol) |
|---|---|
| CC1=CC(C)CC1(C)C.O | 44 ± 2 |
| C=C1CC(C)CC1(C)C.O | 58 ± 2 |
| CC(=O)C(C)(C)CC(C)C | 16 ± 2 |
| C.CC1CC(=O)C(C)(C)C1 | 19 ± 2 |
| C=CCC(C)(O)C(C)(C)C | 77 ± 2 |
| C=C(O)C(C)(C)CC(C)C | 67 ± 2 |

---

Start: CS(=O)(=O)CC(=N)N

| product | reaction energy (kJ/mol) |
|---|---|
| C=S(=O)([O-])CC(N)=[NH2+] | 169 ± 2 |
| CS1(=O)(O)CC(=N)N1 | 233 ± 2 |
| CS(=O)(O)=CC(=N)N | 183 ± 2 |
| C=S(=O)(O)CC(=N)N | 182 ± 2 |
| C=S(C)(=O)O.N#CN | 276 ± 3 |
| C=S(C)(=O)O.N=C=N | 291 ± 3 |
| CS1(=O)(O)CC(N)=N1 | 234 ± 2 |

---

Start: C[CH+]CCF

| product | reaction energy (kJ/mol) |
|---|---|
| CCC[CH+]F | 2 ± 1 |
| C1CC[F+]C1 | -21 ± 1 |
| [CH2+]CC(C)F | 38 ± 1 |
| C[C+](C)CF | -42 ± 1 |
| F.[CH2+]/C=C/C | -46 ± 1 |

---

Start: N=C(N)Cc1cccs1

| product | reaction energy (kJ/mol) |
|---|---|
| N.N#CCc1cccs1 | 48 ± 3 |
| N=C1CC2(CC=CS2)N1 | 114 ± 3 |
| C=C1CC=CS1.N=C=N | 180 ± 3 |
| N.N=C=Cc1cccs1 | 143 ± 3 |
| Cc1cccs1.N=C=N | 93 ± 3 |

---

Start: CC(N)(N)CO.O/C=C/CCO

| product | reaction energy (kJ/mol) |
|---|---|
| C[C@](N)(CO)N[C@H](CO)CCO | -50 ± 4 |

---

Start: CCNOO.CNOC(C)=N

| product | reaction energy (kJ/mol) |
|---|---|
| CCN(NC(C)ONC)OO | 26 ± 3 |

---

Start: CC[C@H](C)CO[C@H](C)F

| product | reaction energy (kJ/mol) |
|---|---|
| C=COCC(C)CC.F | 86 ± 3 |
| CC=O.CCC(C)CF | 62 ± 3 |

---

Start: O[C@H]1OCN=N[C@@H]1Br

| product | reaction energy (kJ/mol) |
|---|---|
| C=O.N#N.O/C=C/Br | -93 ± 2 |
| Br.OC1C=NN=CO1 | 13 ± 3 |
| C=N/N=C\Br.O=CO | -5 ± 2 |
| O=CC(Br)/N=N\CO | 58 ± 2 |
| OC1OC=NN=C1Br.[H][H] | 82 ± 2 |
| BrC1=COCN=N1.O | 62 ± 2 |
| O/C=C(Br)/N=N\CO | 61 ± 2 |
| C=NNC(Br)C(=O)O | -101 ± 2 |

---

Start: CO/C([O-])=N\CC1CO1

| product | reaction energy (kJ/mol) |
|---|---|
| COCC([O-])CN=C=O | -7 ± 3 |

---

Start: CC(C)=NC[C@H](C)[C@H](C)S

| product | reaction energy (kJ/mol) |
|---|---|
| C=CC(C)S.C=NC(C)C | 126 ± 3 |
| CC(C)N1C[C@H](C)[C@H](C)S1 | 17 ± 3 |
| CC=S.CCCN=C(C)C | 102 ± 3 |
| C.CC(C)=N/C=C/C(C)S | 74 ± 3 |

---

Start: CN=C=C(F)CO

| product | reaction energy (kJ/mol) |
|---|---|
| C[NH+]=C=C(F)C[O-] | 208 ± 2 |
| C=O.CNC#CF | 192 ± 2 |
| C=C(F)/C(O)=N/C | -114 ± 2 |
| C/N=C1\OCC1F | -68 ± 2 |
| CN=C=C=CO.F | 39 ± 2 |
| C=NC#CCO.F | 66 ± 2 |